Loss of formic acid, calculated reaction energy and barrier (gas phase, electronic energies; products apart; closed-shell steps only)

reaction energy, barrier in kcal/mol
CCPCOC(=O)O | CCP1CO1.O=CO | 24.6 ± 0.6 | 84.2 ± 0.6
OC1N=COO1 | N=C=O.O=CO | -71.5 ± 0.4 | 31.2 ± 0.4
OCOCOCB(O)O | COCB(O)O.O=CO | -7.2 ± 0.6 | 81.4 ± 0.7
COCOCO | COC.O=CO | -3.5 ± 0.2 | 74.2 ± 0.3
CCCSC(=O)[SiH](Cl)C(=O)O | CCCSC1=[Si](Cl)O1.O=CO | 32.8 ± 0.8 | 64.6 ± 0.8
C=C(Br)CC(=O)OC=O | C=C(Br)C=C=O.O=CO | 20.7 ± 0.6 | 41.3 ± 0.6
OCOCOCF | COCF.O=CO | -4.4 ± 0.5 | 86.3 ± 0.5
C=C(C)COCOCO | C=C(C)COC.O=CO | -5.6 ± 0.4 | 72.0 ± 0.4
NCC#CC(O)O | C#CCN.O=CO | -0.9 ± 0.5 | 64.5 ± 0.5
C#CC(C)(N)OCO | C=C=C(C)N.O=CO | -9.6 ± 0.6 | 40.3 ± 0.6